Computed reactions, easiest found (electronic energies, gas phase; reactants and products apart; ±0.4 kcal/mol)

Reactant: COC#N.N
Product: COC(=N)N
Reaction energy: -28.4 kcal/mol
Barrier: 41.0 kcal/mol

Reactant: COC#N.N
Product: CO.N#CN
Reaction energy: -5.8 kcal/mol
Barrier: 49.4 kcal/mol

Reactant: COC#N.N
Product: CN.N=C=O
Reaction energy: -23.5 kcal/mol
Barrier: 53.2 kcal/mol